Computed activation energies (gas phase, electronic energies; relative to separate molecules; closed-shell steps only)

From C1=CCC=C1.CN(C)/C=C/N
* CN(C)[C@H]1[C@H](N)[C@H]2C=C[C@@H]1C2, barrier 23.8 ± 0.8 kcal/mol
* CN(C)C(C=N)C1CC=CC1, barrier 29.7 ± 0.8 kcal/mol
* CN(C)C(CN)C1=CCC=C1, barrier 70.2 ± 0.8 kcal/mol


From C1=CCC=C1.C=CN(C)C
* CC(C1C=CC=C1)N(C)C, barrier 23.2 ± 0.7 kcal/mol
* CN(C)[C@H]1C[C@H]2C=C[C@@H]1C2, barrier 23.8 ± 0.7 kcal/mol
* CN(C)[C@H]1C[C@@H]2C=C[C@H]1C2, barrier 25.1 ± 0.7 kcal/mol
* C=C[C@H]1C=C[C@@H](N(C)C)C1, barrier 60.2 ± 0.8 kcal/mol


From C1=CCC=C1.CN(C)/C=C/[SiH3]
* CN(C)[C@H]1[C@H]([SiH3])[C@H]2C=C[C@@H]1C2, barrier 23.1 ± 0.8 kcal/mol
* CN(C)/C=C/[SiH2]C1C=CCC1, barrier 31.0 ± 0.8 kcal/mol
* CN(C)CC([SiH3])C1C=CC=C1, barrier 39.5 ± 0.8 kcal/mol


From C1=CCC=C1.CN(C)/C=C\C#N
* CN(C)/C=C\C(=N)C1C=CC=C1, barrier 36.1 ± 0.8 kcal/mol
* CN(C)C(CC#N)C1=CCC=C1, barrier 76.4 ± 0.9 kcal/mol


From C=[N+]=[N-].CN(C)/C=C/C(F)(F)F
* CN(C)[C@H]1N=NC[C@@H]1C(F)(F)F, barrier 17.4 ± 0.8 kcal/mol
* C=NN1[C@H](N(C)C)[C@H]1C(F)(F)F, barrier 32.5 ± 0.9 kcal/mol
* C#[N+][N-]C(CC(F)(F)F)N(C)C, barrier 34.5 ± 0.9 kcal/mol


From C=CN(C)C.C=[N+]=[N-]
* CN(C)C1CCN=N1, barrier 17.6 ± 0.6 kcal/mol
* CN(C)C1CN=NC1, barrier 20.0 ± 0.6 kcal/mol
* C=C[N+]([CH2-])(C)C.N#N, barrier 24.9 ± 0.6 kcal/mol
* C=NN1CC1N(C)C, barrier 25.0 ± 0.6 kcal/mol
* C#[N+][N-]CCN(C)C, barrier 37.3 ± 0.6 kcal/mol


From C=[N+]=[N-].CN(C)/C=C/B(O)O
* CN(C)[C@H]1CN=N[C@@H]1B(O)O, barrier 21.2 ± 0.8 kcal/mol
* C=NN1[C@H](N(C)C)[C@H]1B(O)O, barrier 32.8 ± 0.8 kcal/mol
* C#[N+][N-]C(CB(O)O)N(C)C, barrier 37.6 ± 0.8 kcal/mol


From CN(C)/C=C/CO.CNC
* CN(C)C(CCO)N(C)C, barrier 51.5 ± 0.7 kcal/mol


From CN(C)/C=C\CF.CNC
* CNCC(CCF)N(C)C, barrier 76.2 ± 0.7 kcal/mol


From CN(C)/C=C/CC#N.CNC
* CN(C)/C=C/CC(=N)N(C)C, barrier 47.5 ± 0.8 kcal/mol
* CN(C)C(CCC#N)N(C)C, barrier 51.6 ± 0.8 kcal/mol


From CN(C)/C=C/F.CNC
* CN(C)C(CF)N(C)C, barrier 53.1 ± 2.1 kcal/mol


From CC/C=C/N(C)C.CNC
* CC[C@H](C)[C@@H](NC)N(C)C, barrier 89.1 ± 0.8 kcal/mol